Computed reactions, easiest found (electronic energies, gas phase; products apart; closed-shell steps only)

reaction, barrier, reaction energy (kcal/mol)
CC(CC(=O)O)O[N+](=O)[O-] -> CC(=O)CC(=O)O.O=NO | 44.7 ± 0.8 | -20.9 ± 0.7
CO[C@]1(C)C(=O)[C@]1(C)O -> CO/C(C)=C(\O)C(C)=O | 7.2 ± 0.4 | -36.0 ± 0.4
CO[C@]1(C)C(=O)[C@]1(C)O -> CO/C(C)=C(/C)O.[C-]#[O+] | 31.4 ± 0.4 | -29.2 ± 0.4
CO[C@]1(C)C(=O)[C@]1(C)O -> C=O.CC1=C(O)C1(C)O | 61.5 ± 0.4 | 19.8 ± 0.4
C/[NH+]=C1\O[BH2-]CC1C -> CN[C@H]1OBC[C@H]1C | 33.0 ± 0.6 | -14.9 ± 0.6
C/[NH+]=C1\O[BH2-]CC1C -> CBO/C(=C/C)NC | 67.8 ± 0.6 | 1.2 ± 0.6
C/[NH+]=C1\O[BH2-]CC1C -> BCCC.CN=C=O | 91.4 ± 0.6 | 38.0 ± 0.6
C/[NH+]=C1\O[BH2-]CC1C -> C.CC1CBOC1=N | 93.4 ± 0.6 | -12.8 ± 0.6
C/[NH+]=C1\O[BH2-]CC1C -> C=C/C(=[NH+]/C)O[BH2-]C | 106.2 ± 0.6 | 24.4 ± 0.6
CC(=C=N)[C@H]1[C@H](O)[C@@H]1F -> CC1=C(N)[C@H]1[C@@H](F)C=O | 55.8 ± 0.6 | -1.2 ± 0.6